Calculated reactions, lowest barriers found (electronic energies, gas phase; relative to separate molecules; products apart, ions in contact; closed-shell steps only; machine-learned potential)

Reactions of N#CC1CC(=S)O1
1. C=CC#N.O=C=S; Ea = 35 ± 2 kcal/mol, reaction energy -24 ± 1 kcal/mol  (retro-[2+2] cycloaddition)
2. C=C=S.N#CC=O; Ea = 58 ± 1 kcal/mol, reaction energy 27 ± 1 kcal/mol  (retro-[2+2] cycloaddition)
3. N#CC1C=C(S)O1; Ea = 72 ± 1 kcal/mol, reaction energy 20 ± 1 kcal/mol


Reactions of CO[Si](C)(CSC)C(C)=N
1. C=C(N)[Si](C)(CSC)OC; Ea = 67 ± 1 kcal/mol, reaction energy 0 ± 1 kcal/mol  ([1,3] hydrogen shift)
2. CC[Si](OC)(SC)C(C)=N; Ea = 78 ± 1 kcal/mol, reaction energy -14 ± 1 kcal/mol
3. C.CO/[Si](=C\SC)C(C)=N; Ea = 91 ± 1 kcal/mol, reaction energy 49 ± 1 kcal/mol  (loss of methane)
4. C.CO[Si](C)(C#N)CSC; Ea = 94 ± 1 kcal/mol, reaction energy -8 ± 1 kcal/mol  (loss of methane)


Reactions of C/N=C\CCOC
1. C=C/C=N\C.CO; Ea = 62 ± 1 kcal/mol, reaction energy 13 ± 1 kcal/mol  (loss of methanol)
2. C=CN=C.COC; Ea = 77 ± 2 kcal/mol, reaction energy 23 ± 1 kcal/mol
3. CNC1CCOC1; Ea = 89 ± 1 kcal/mol, reaction energy -14 ± 1 kcal/mol
4. CN/C=C/COC; Ea = 95 ± 1 kcal/mol, reaction energy -1 ± 1 kcal/mol  ([1,3] hydrogen shift)


Reactions of N[C@@]1(Cl)C[C@H]1O
1. C=C(N)C(O)Cl; Ea = 34 ± 1 kcal/mol, reaction energy -14 ± 1 kcal/mol
2. Cl.N=C1CC1O; Ea = 43 ± 1 kcal/mol, reaction energy 31 ± 1 kcal/mol  (loss of hydrogen chloride)
3. C=C(N)C=O.Cl; Ea = 45 ± 1 kcal/mol, reaction energy -7 ± 1 kcal/mol  (loss of hydrogen chloride)
4. N[C@]1(O)C[C@@H]1Cl; Ea = 76 ± 1 kcal/mol, reaction energy 0 ± 1 kcal/mol
5. CC(O)C(=N)Cl; Ea = 86 ± 1 kcal/mol, reaction energy -18 ± 1 kcal/mol


Reactions of O=C1C=C[C]S1.S=NC1NO1
1. [O-]c1ccc(/[S+]=N\C2NO2)s1; Ea = -2 ± 2 kcal/mol, reaction energy -77 ± 2 kcal/mol  (addition)
2. N=C1C=CC(=O)S1.O=CN=S; Ea = -1 ± 2 kcal/mol, reaction energy -110 ± 2 kcal/mol


Reactions of C/C(O)=C(/NO)C(C)C
1. CC(=O)C(=N)C(C)C.O; Ea = 19 ± 1 kcal/mol, reaction energy -36 ± 1 kcal/mol  (loss of water)
2. CC(C)C(=N)C(C)(O)O; Ea = 43 ± 1 kcal/mol, reaction energy -46 ± 1 kcal/mol  ([1,3] shift of a group)
3. CC(=O)C(NO)C(C)C; Ea = 53 ± 1 kcal/mol, reaction energy -8 ± 1 kcal/mol
4. C=C=C(NO)C(C)C.O; Ea = 84 ± 1 kcal/mol, reaction energy 31 ± 1 kcal/mol  (loss of water)


Reactions of CNC(=C=C(Cl)C=S)CN
1. CNC1(/C=C(\Cl)C=S)CN1; Ea = 43 ± 1 kcal/mol, reaction energy 4 ± 1 kcal/mol
2. CNC(=C\N)/C=C(/Cl)C=S; Ea = 45 ± 1 kcal/mol, reaction energy -16 ± 1 kcal/mol  ([1,3] hydrogen shift)
3. C/N=C(\CN)C1=C(Cl)C1S; Ea = 48 ± 1 kcal/mol, reaction energy 23 ± 1 kcal/mol


Reactions of CC1=C[C@@]2(C)CN2[C@@H](C)N1C
1. C/C=N\C/C(C)=C\C(C)=N\C; Ea = 35 ± 1 kcal/mol, reaction energy 4 ± 1 kcal/mol
2. C/C=N/C/C(C)=C\C(C)=N\C; Ea = 35 ± 1 kcal/mol, reaction energy 0 ± 1 kcal/mol
3. CC1=CC(C)N(C)C(C)=NC1; Ea = 56 ± 1 kcal/mol, reaction energy -9 ± 1 kcal/mol
4. C/C=N/[C@]1(C)C[C@@H]1/C(C)=N/C; Ea = 63 ± 2 kcal/mol, reaction energy 5 ± 1 kcal/mol


Reactions of C=C(Br)OC1=C(CO)C1
1. O=C(Br)CCC#CCO; Ea = 40 ± 1 kcal/mol, reaction energy -52 ± 1 kcal/mol
2. CC(=O)Br.OCC1=C=C1; Ea = 61 ± 1 kcal/mol, reaction energy 10 ± 1 kcal/mol
3. C#CBr.O=C1CC1CO; Ea = 61 ± 1 kcal/mol, reaction energy 13 ± 1 kcal/mol
4. C=C(Br)O[C@@H]1C[C@]12CO2; Ea = 77 ± 1 kcal/mol, reaction energy -6 ± 1 kcal/mol
5. C=C(Br)OC1=CC1.C=O; Ea = 83 ± 2 kcal/mol, reaction energy 21 ± 1 kcal/mol  (loss of formaldehyde)


Reactions of C=C1CC1=N.OCN=C=C=S
1. N=C1CC12C/C(=N\CO)C2=S; Ea = 12 ± 2 kcal/mol, reaction energy -55 ± 2 kcal/mol  ([2+2] cycloaddition)
2. NC1=C(COCN=C=C=S)C1; Ea = 50 ± 2 kcal/mol, reaction energy -15 ± 2 kcal/mol  (addition)


Reactions of C[C@@H]1O[C@]2(C)CC[C@H]1[C@@H]2C
1. C=C1CC[C@H]([C@H](C)O)[C@@H]1C; Ea = 68 ± 1 kcal/mol, reaction energy 10 ± 1 kcal/mol
2. C=C1CC[C@@H](CC)[C@H](C)O1; Ea = 101 ± 1 kcal/mol, reaction energy 12 ± 1 kcal/mol
3. C=C1O[C@@H](C)[C@@H](CC)[C@@H]1C; Ea = 102 ± 1 kcal/mol, reaction energy 10 ± 1 kcal/mol
4. C=CO[C@]1(C)CCC[C@@H]1C; Ea = 109 ± 1 kcal/mol, reaction energy 17 ± 1 kcal/mol


Reactions of COC[O+]=C=NC[SiH3]
1. C=O.CN(C#[O+])C[SiH3]; Ea = 55 ± 1 kcal/mol, reaction energy -6 ± 1 kcal/mol  (loss of formaldehyde)
2. C/[O+]=C/O/C=N/C[SiH3]; Ea = 59 ± 1 kcal/mol, reaction energy -3 ± 1 kcal/mol  ([1,3] hydrogen shift)
3. C.O=C[O+]=C=NC[SiH3]; Ea = 71 ± 1 kcal/mol, reaction energy 3 ± 1 kcal/mol  (loss of methane)